Easiest reactions found, calculated (electronic energies, gas phase; reactants and products apart; ±0.02 eV)

Start: C=CN(C)C.N=CN

| product | barrier (eV) | reaction energy (eV) | kind |
|---|---|---|---|
| CC(NC=N)N(C)C | 1.25 | -0.74 | addition |
| CN(C)CCNC=N | 2.06 | -0.58 | addition |
| CN1CC1CC(N)N | 3.30 | -0.10 |  |

Start: C=CN(C)C.N=CBr

| product | barrier (eV) | reaction energy (eV) | kind |
|---|---|---|---|
| C#N.CC(Br)N(C)C | 0.61 | -0.81 |  |
| CC(Br)N(C)C.[C-]#[NH+] | 1.16 | -0.15 |  |
| CC(C(=N)Br)N(C)C | 1.56 | -1.05 | addition |

Start: C=CN(C)C.N=CCN

| product | barrier (eV) | reaction energy (eV) | kind |
|---|---|---|---|
| CC(/N=C/CN)N(C)C | 2.11 | -0.80 | addition |
| CC(/N=C\CN)N(C)C | 2.25 | -0.64 | addition |
| CN(C)CCNCC=N | 4.14 | -0.57 | addition |

Start: C=CN(C)C.N=C[SiH3]

| product | barrier (eV) | reaction energy (eV) | kind |
|---|---|---|---|
| CC(NC=[SiH2])N(C)C | 1.46 | -0.12 | addition |
| CN(C)CCNC=[SiH2] | 2.11 | +0.08 | addition |